Calculated reaction energies (electronic energies, gas phase; ±3 kJ/mol)

Start: O=C1CCN(C[SiH3])CS1
- [O-]C1=CC[NH+](C[SiH3])CS1: ΔE = 170 kJ/mol
- O=CCCN(C=S)C[SiH3]: ΔE = 25 kJ/mol
- O=C1CCN(CS)C[SiH2]1: ΔE = 14 kJ/mol
- O=C=CCN(C[SiH3])CS: ΔE = 107 kJ/mol
- C[SiH2]N1CCC(=O)SC1: ΔE = -128 kJ/mol
- C=NCCC(=O)SC[SiH3]: ΔE = 13 kJ/mol


Start: CC1=CC1OC(=O)C(=O)C#N
- CC1(OC(=O)C(=O)C#N)C=C1: ΔE = 12 kJ/mol
- C[C@]12OC3=C=N[C@H]1[C@H]2OC3=O: ΔE = 172 kJ/mol